Calculated reactions (gas phase, no zero-point energy; products apart; closed-shell steps only)

C1CC([OH:1])=[N:2]SN1 → C1CC(=[O:1])[NH:2]SN1 ([1,3] hydrogen shift): broken O1–H3; formed N2–H3; activation energy 37.8 ± 0.5 kcal/mol, energy change -1.9 ± 0.5 kcal/mol

OC1=[N:1][S:2][NH:3]CC1 → OC(CC[N:3]=[S:2])=[NH:1] (rearrangement): broken N1–S2, N3–H4; formed N1–H4; activation energy 74.1 ± 0.5 kcal/mol, energy change 25.6 ± 2.1 kcal/mol

C1NSN=[C:2]([OH:1])[CH2:3]1 → C(NSN=[C:2]=[O:1])[CH3:3] (rearrangement): broken O1–H4, C2–C3; formed C3–H4; activation energy 87.9 ± 0.5 kcal/mol, energy change 3.4 ± 0.5 kcal/mol

O[C:1]1=N[S:2][NH:3][CH2:4]C1 → O[CH:1](C[CH:4]=[NH:3])N=[S:2] (rearrangement): broken S2–N3, C4–H5; formed C1–H5; activation energy 89.0 ± 0.5 kcal/mol, energy change 36.7 ± 2.1 kcal/mol

OC1=NS[NH:1][CH2:2][CH2:3]1 → OC(N=S=[N:1][CH3:2])=[CH2:3] (rearrangement): broken N1–H4, C2–C3; formed C2–H4; activation energy 100.7 ± 0.5 kcal/mol, energy change 39.1 ± 0.5 kcal/mol

* * *

CS/C=C1/C[CH:1]([NH2:2])[O:3]1 → CS/C=C(/C[CH:1]=[NH:2])[OH:3] (rearrangement): broken C1–O3, N2–H4; formed O3–H4; activation energy 28.1 ± 0.6 kcal/mol, energy change -10.4 ± 0.6 kcal/mol

CS/C=[C:1]1/[CH2:2][CH:3](N)[O:4]1 → CSC=[C:1]=[O:4].N[CH:3]=[CH2:2] (retro-[2+2] cycloaddition): broken C1–C2, C3–O4; activation energy 28.8 ± 0.6 kcal/mol, energy change 13.6 ± 0.6 kcal/mol

CS/[CH:1]=C1/C[CH:2]([NH2:3])[O:4]1 → CS[CH2:1]C(C[CH:2]=[NH:3])=[O:4] (rearrangement): broken C2–O4, N3–H5; formed C1–H5; activation energy 30.9 ± 0.6 kcal/mol, energy change -14.4 ± 0.6 kcal/mol

* * *

Nc1ccc(C(Cl)C[CH2:1][CH:2](F)[F:3])cc1 → Nc1ccc(C(Cl)C/[CH:1]=[CH:2]/F)cc1.[FH:3] (loss of hydrogen fluoride): broken C1–H4, C2–F3; formed F3–H4; activation energy 70.1 ± 1.0 kcal/mol, energy change 22.0 ± 1.0 kcal/mol

FC(F)CCC(Cl)c1ccc([NH2:2])[cH:1]c1 → FC(F)CCC(Cl)C1=C[CH2:1]C(=[NH:2])C=C1 (hydrogen shift): broken N2–H3; formed C1–H3; activation energy 82.6 ± 1.0 kcal/mol, energy change 27.1 ± 1.0 kcal/mol